[R]C=C with 2-methoxybutadiene ([4+2] cycloaddition): calculated barriers for 6 substituents R (gas phase, electronic energies; relative to separate molecules; lowest routes found; from a machine-learned potential)

R = formyl: C=CC(=C)OC.C=CC=O → COC1=CCC(C=O)CC1

barrier, kJ/mol
C=CC(=C)OC.C=CC=O → COC1=CCC(C=O)CC1: 82 ± 2
C=CC(=C)OC.C=CC(N)=O → COC1=CCC(C(N)=O)CC1: 84 ± 3
C=CC(=C)OC.C=C[SiH3] → COC1=CCC([SiH3])CC1: 95 ± 3
C=CC(=C)OC.C=Cc1ccccc1 → COC1=CCC(c2ccccc2)CC1: 97 ± 2
C=CC(=C)OC.C=Cc1cccs1 → COC1=CCC(c2cccs2)CC1: 103 ± 4
C=CC(=C)OC.C=CCl → COC1=CCC(Cl)CC1: 108 ± 3